[4+2] cycloaddition, calculated barrier (electronic energies, gas phase; relative to separate molecules; closed-shell steps only; ±0.04 eV)

barrier in eV
C=C(S)C1=NC1.C=CC1=CC1N | N[C@@H]1C=C1[C@@H]1CCC(S)=C2CN21 | 1.04
CSC#CCCl.Cc1coc(Br)c1 | CSC1=C(CCl)[C@@]2(Br)C=C(C)[C@@H]1O2 | 0.81
C=C(S)C1=NC1.C=CC1=CC1N | N[C@@H]1C2=CCC[C@@](S)(C3=NC3)[C@H]21 | 0.86
N#C/N=C/S.NC1=C(F)CP1 | N[C@@]12PC[C@]1(F)N=C=N[C@H]2S | 1.22
C=NC(=N)Cl.CP(C)C=O | CP(C)C1NC(Cl)=NCO1 | 1.61
C[C@@H]1N=N[C@@H]1Cl.Sc1ccco1 | C[C@H]1[C@@H](Cl)N2[C@@H]3C=C[C@@](S)(O3)N12 | 0.90
CCC(=O)C#N.CCc1onnc1Br | CCC1=C=N[C@@]2(CC)ON=N[C@@]2(Br)O1 | 2.76
CC1=NOC1=O.N=CC#CSN | CC1=NOC12NC=C=C(SN)O2 | 1.18
CSOC(C)=O.O=NC=C=CF | CSOC1(C)ON=C/C(=C/F)O1 | 0.62
CC(=O)F.OC#CC1=NC1 | CC1(F)OC(O)=C=C2CN21 | 1.23
N#C/N=C/S.NC1=C(F)CP1 | N[C@@]12PC[C@]1(F)N=C=N[C@@H]2S | 1.33
C=C(S)C1=NC1.C=CC1=CC1N | C=C[C@@]12CC(S)=C3CN3[C@@H]1[C@H]2N | 0.84